Computed reactions, easiest found (gas phase, no zero-point energy; products apart; closed-shell steps only; from a machine-learned potential)

# CCCN(CC)CNCC
1. C=C.CCCNCNCC; barrier 291 ± 3 kJ/mol; energy change +93 ± 3 kJ/mol

---

# NC(C=O)CCCl
1. C=CC(N)C=O.Cl; barrier 254 ± 2 kJ/mol; energy change +82 ± 2 kJ/mol
2. O[C@H]1N[C@H]1CCCl; barrier 255 ± 2 kJ/mol; energy change +80 ± 2 kJ/mol
3. N/C(=C/O)CCCl; barrier 309 ± 2 kJ/mol; energy change +28 ± 2 kJ/mol
4. N=CCCCl.[C-]#[O+].[H][H]; barrier 312 ± 2 kJ/mol; energy change +129 ± 2 kJ/mol
5. C=O.N/C=C/CCl; barrier 320 ± 2 kJ/mol; energy change +113 ± 2 kJ/mol
6. CCC(N)C(=O)Cl; barrier 323 ± 2 kJ/mol; energy change -51 ± 2 kJ/mol

---

# NC(=O)C1=C(S)CC1=O
1. N/C(O)=C1\C(=O)CC1=S; barrier 28 ± 3 kJ/mol; energy change +7 ± 3 kJ/mol
2. N/C(O)=C1\C(=O)C=C1S; barrier 328 ± 3 kJ/mol; energy change +117 ± 3 kJ/mol
3. N=C(O)C1C(=O)CC1=S; barrier 348 ± 3 kJ/mol; energy change +102 ± 3 kJ/mol
4. NC(=O)C1=C(O)C=C1S; barrier 380 ± 3 kJ/mol; energy change +188 ± 3 kJ/mol

---

# COC/C=C\N(C)CS(C)=O
1. COC/C=C\N(C)[CH-][S+](C)O; barrier 204 ± 3 kJ/mol; energy change +122 ± 3 kJ/mol
2. [CH2-][S+](C)OC(/C=N/C)COC; barrier 334 ± 4 kJ/mol; energy change +104 ± 3 kJ/mol
3. [CH2-][S+](C)OC(/C=N\C)COC; barrier 371 ± 4 kJ/mol; energy change +124 ± 3 kJ/mol

---

# C=C1[C@H](C)[C@H]1C(C)C
1. C=CC(C)C=C(C)C; barrier 289 ± 2 kJ/mol; energy change -65 ± 1 kJ/mol
2. C=CC.CC1=CC1C; barrier 300 ± 1 kJ/mol; energy change +159 ± 1 kJ/mol
3. C#CC(C)CC(C)C; barrier 336 ± 8 kJ/mol; energy change -15 ± 1 kJ/mol

---

# CB(N)CC(C)S
1. C=CC.CB(N)S; barrier 193 ± 2 kJ/mol; energy change +27 ± 2 kJ/mol
2. C.CC1CB(N)S1; barrier 233 ± 2 kJ/mol; energy change +5 ± 2 kJ/mol
3. C=CCB(C)N.S; barrier 266 ± 2 kJ/mol; energy change +88 ± 2 kJ/mol
4. C/C=C\B(C)N.S; barrier 287 ± 2 kJ/mol; energy change +85 ± 2 kJ/mol
5. CB=N.CC(C)S; barrier 293 ± 2 kJ/mol; energy change +129 ± 2 kJ/mol
6. CB(N)SC(C)C; barrier 308 ± 2 kJ/mol; energy change -66 ± 2 kJ/mol
7. CB(N)CC(C)=S.[H][H]; barrier 323 ± 2 kJ/mol; energy change +120 ± 2 kJ/mol
8. C.CC(S)CB=N; barrier 336 ± 2 kJ/mol; energy change +134 ± 2 kJ/mol
9. C.CB(N)CC=S; barrier 369 ± 9 kJ/mol; energy change +69 ± 2 kJ/mol

---

# C#CC1C(=S)/C1=N/C
1. C#C/C=C1\S\C1=N/C; barrier 30 ± 2 kJ/mol; energy change -103 ± 2 kJ/mol
2. C#CCC(=C=S)N=C; barrier 146 ± 2 kJ/mol; energy change -98 ± 2 kJ/mol
3. C=C=CC(=C=S)N=C; barrier 154 ± 2 kJ/mol; energy change -109 ± 2 kJ/mol

---

# C=C1C[C@H](N)O[C@]1(N)CC
1. C=C(CC(N)O)C(=N)CC; barrier 226 ± 3 kJ/mol; energy change +24 ± 3 kJ/mol
2. C=C(CC=N)C(N)(O)CC; barrier 227 ± 3 kJ/mol; energy change +44 ± 3 kJ/mol
3. C=C.CC1=C(N)OC(N)C1; barrier 269 ± 3 kJ/mol; energy change +93 ± 3 kJ/mol
4. C=C(C)C(N)(CC)OC=N; barrier 280 ± 3 kJ/mol; energy change +42 ± 3 kJ/mol
5. CC[C@]12N[C@@]1(C)C[C@H](N)O2; barrier 316 ± 3 kJ/mol; energy change +33 ± 3 kJ/mol
6. CC[C@@]1(N)O[C@@H](N)[C@@H]2C[C@@H]21; barrier 336 ± 9 kJ/mol; energy change +23 ± 3 kJ/mol